Calculated reaction energies (electronic energies, gas phase; products apart; closed-shell steps only; ±3 kJ/mol)

**CNS[C@H](C)[C@@H](C)F**
- C/C=C(\C)SNC.F: ΔE = 52 kJ/mol
- C/C=C(\C)F.CNS: ΔE = 100 kJ/mol
- C=CC(C)SNC.F: ΔE = 70 kJ/mol
- C=CC(C)F.CNS: ΔE = 112 kJ/mol
- C=N.C[C@@H](F)[C@@H](C)S: ΔE = 47 kJ/mol

**COCCC(C)(Br)/C=C/S**
- Br.COCC/C(C)=C/C=S: ΔE = 58 kJ/mol
- Br.COCC/C(C)=C\C=S: ΔE = 56 kJ/mol
- COCC/C(C)=C/[CH-][SH+]Br: ΔE = 98 kJ/mol
- COCC[C@](C)(Br)[C@@H]1CS1: ΔE = -16 kJ/mol
- COCCC(C)(Br)CC=S: ΔE = -3 kJ/mol
- C/C(Br)=C/CS.C=COC: ΔE = 83 kJ/mol
- C#CC(C)(Br)CCOC.S: ΔE = 150 kJ/mol
- CO[C@H]1C[C@@](C)(Br)C[C@@H]1S: ΔE = -78 kJ/mol

**CC[C@H](CF)[C@@H]1C=N1**
- [C-]#[N+]CC(CC)CF: ΔE = -91 kJ/mol
- CCC(CF)CC#N: ΔE = -186 kJ/mol
- C=C(CC)C1C=N1.F: ΔE = 44 kJ/mol

**CCCC(C)(C)N1CO1**
- C=O.CCCN=C(C)C: ΔE = -103 kJ/mol
- C=O.CCC/C(C)=N/C: ΔE = -94 kJ/mol